Loss of methane, calculated barrier and reaction energy (electronic energies, gas phase; products apart; closed-shell steps only; machine-learned potential)

barrier, reaction energy in kJ/mol
C[BH2-][O+](C)CCC(=O)O | C.CBOCCC(=O)O | 275 ± 3 | -173 ± 3
CN[Si@](C)(N)[C@H]1C[C@H]1N | C.C/N=[Si](\N)[C@H]1C[C@H]1N | 330 ± 3 | 189 ± 3
CC/C(F)=C(\C)C(C)O | C.C=C(F)C(=C)C(C)O | 342 ± 9 | 93 ± 3
CC/C(F)=C(\C)C(C)O | C.CC/C(F)=C(\C)C=O | 370 ± 3 | 33 ± 3
CC1(S)CC=CCC1 | C.S=C1CC=CCC1 | 372 ± 9 | 75 ± 2
CC(=O)NC1=CC(=O)OC1=O | C.O=C=NC1=CC(=O)OC1=O | 373 ± 3 | 87 ± 3
CCC(C=N)OC | C.CCC(=O)C=N | 374 ± 9 | -21 ± 2
CO[C@](C)(ON)[C@@H](C)PO | C.COC(C)(/C=P/O)ON | 377 ± 9 | 77 ± 3
CC(N)(N)COCO | C.N=C(N)COCO | 383 ± 2 | 37 ± 2
CCCC(C)(O)C(N)N | C.CCCC(=O)C(N)N | 392 ± 3 | 40 ± 3